Easiest reactions found, calculated (gas phase, no zero-point energy; relative to the pair in contact; products in contact; machine-learned potential)

**F.[O-]/C(Cl)=C\CCl**

| product | barrier (kJ/mol) | reaction energy (kJ/mol) | kind |
|---|---|---|---|
| O=C(Cl)CCF.[Cl-] | 101 ± 2 | -35 ± 2 |  |

* * *

**C=C[O-].CC(=O)OC(=O)CC(F)F**

| product | barrier (kJ/mol) | reaction energy (kJ/mol) | kind |
|---|---|---|---|
| C=CO.CC(=O)O/C([O-])=C\C(F)F | 41 ± 4 | -11 ± 4 | hydrogen transfer between molecules |
| C=C([O-])OC(=O)CC(F)F.CC=O | 71 ± 4 | -10 ± 4 | hydrogen transfer between molecules |

* * *

**CC(=O)OC(=O)CC#N.CC(=O)[O-]**

| product | barrier (kJ/mol) | reaction energy (kJ/mol) | kind |
|---|---|---|---|
| CC(=O)OC(C)=O.N#CCC(=O)[O-] | 44 ± 4 | -33 ± 4 | substitution at carbon |
| CC(=O)O.CC(=O)O/C([O-])=C\C#N | 272 ± 4 | -42 ± 4 | hydrogen transfer between molecules |

* * *

**C=C(C)CC(=O)OC(C)=O.CC(=O)[O-]**

| product | barrier (kJ/mol) | reaction energy (kJ/mol) | kind |
|---|---|---|---|
| C=C(C)CC(=O)OC(=C)[O-].CC(=O)O | 61 ± 2 | +54 ± 2 | hydrogen transfer between molecules |
| C=C=C.CC(=O)OC(=O)[O-].CC(C)=O | 527 ± 2 | +106 ± 2 | loss of acetone |

* * *

**CC(=O)[O-].CCC(=O)OC(C)=O**

| product | barrier (kJ/mol) | reaction energy (kJ/mol) | kind |
|---|---|---|---|
| C=C([O-])OC(=O)CC.CC(=O)O | 60 ± 2 | +40 ± 2 | hydrogen transfer between molecules |

* * *

**CC(=O)OC(=O)CC(F)(F)F.CC(=O)[O-]**

| product | barrier (kJ/mol) | reaction energy (kJ/mol) | kind |
|---|---|---|---|
| CC(=O)OC(C)=O.O=C([O-])CC(F)(F)F | 45 ± 4 | -24 ± 4 | substitution at carbon |
| C=C([O-])OC(=O)CC(F)(F)F.CC(=O)O | 55 ± 4 | +47 ± 4 | hydrogen transfer between molecules |